[R]CS(=O)(=O)Cl with cyclopentadiene (addition): computed barriers against R (gas phase, electronic energies; relative to separate molecules; closed-shell steps only; lowest routes found; from a machine-learned potential, ±0.8 kcal/mol)

R = trifluoromethyl: C1=CCC=C1.O=S(=O)(Cl)CC(F)(F)F → O=S(Cl)(=CC(F)(F)F)OC1CC=CC1

barrier relative to R = H, reaction energy (kcal/mol)
R = cyano, -12, 24
R = trifluoromethyl, -7, 27
R = 4-fluorophenyl, 4, 30
R = amino, 0, 34
R = ethynyl, -8, 25
R = H, 0, 32
(R = H: 58 kcal/mol)